Computed barriers and reaction energies (gas phase, no zero-point energy; closed-shell steps only; ±3 kJ/mol)

CC[C@@H:1]1[NH:2]C[C@@H](NN)[S:3]1 → CC/[CH:1]=[N:2]/CC(NN)[SH:3] (rearrangement): broken C1-S3, N2-H4; formed S3-H4; barrier 185 kJ/mol   ΔE 61 kJ/mol

CC[C@@H]1NC[C@@H:1]([NH:2]N)[S:3]1 → CCC(NC/[CH:1]=[N:2]/N)[SH:3] (rearrangement): broken C1-S3, N2-H4; formed S3-H4; barrier 188 kJ/mol   ΔE 38 kJ/mol

CC[C@@H]1NC[C@@H:1](N[NH2:2])S1 → CCC1NC[C-:1](N[NH3+:2])S1 ([1,3] hydrogen shift): broken C1-H3; formed N2-H3; barrier 282 kJ/mol   ΔE 272 kJ/mol

CC[C@@H]1NC[C@@H:1]([NH:2][NH2:3])[S:4]1 → CC[C@@H]1NC[C@@H:1]([NH2:3])[NH:2][S:4]1 (rearrangement): broken C1-S4, N2-N3; formed C1-N3, N2-S4; barrier 321 kJ/mol   ΔE -63 kJ/mol

CC[C@H]1N[CH2:1][C@H:2]([NH:3]N)S1 → CCC(N[CH3:1])S/[CH:2]=[N:3]/N (rearrangement): broken C1-C2, N3-H4; formed C1-H4; barrier 419 kJ/mol   ΔE 52 kJ/mol